Calculated start, saddle point and product (gas phase, no zero-point energy; machine-learned potential, ±0.7 kcal/mol)

C#CC(=S)C(C)N(C)CF → C#C/C(S)=C\C.C=NCF

Reactant (Å):
C 0.64 -0.20 -3.05
C -0.07 -0.45 -2.10
C -0.88 -0.74 -0.98
S -2.50 -0.87 -1.14
C -0.19 -0.88 0.38
C 1.13 -1.62 0.29
N -0.04 0.42 1.04
C 0.79 1.41 0.38
C -1.27 0.98 1.50
F -1.01 1.80 2.58
H 1.23 0.01 -3.91
H -0.87 -1.45 1.01
H 1.58 -1.67 1.28
H 0.96 -2.63 -0.08
H 1.82 -1.13 -0.39
H 1.75 0.98 0.12
H 0.96 2.23 1.07
H 0.33 1.81 -0.54
H -1.78 1.61 0.76
H -1.94 0.18 1.82

Transition state (Å), 46.4 kcal/mol above it:
C 1.23 -0.77 -3.06
C 0.36 -0.72 -2.21
C -0.65 -0.65 -1.22
S -2.00 0.40 -1.50
C -0.28 -0.81 0.18
C 0.94 -1.66 0.47
N -0.01 0.62 0.83
C 0.33 1.65 0.13
C -0.74 0.82 2.08
F -0.36 1.98 2.67
H 1.95 -0.88 -3.83
H -1.14 -1.12 0.77
H 1.15 -1.69 1.54
H 0.75 -2.67 0.13
H 1.81 -1.28 -0.06
H 0.78 1.46 -0.84
H 0.25 2.64 0.55
H -1.40 1.62 -1.19
H -1.81 0.86 1.85
H -0.52 -0.02 2.74

Product (Å), at +10.2 kcal/mol:
C 1.24 -0.04 -3.19
C 0.30 -0.38 -2.50
C -0.82 -0.71 -1.69
S -2.41 -0.11 -2.22
C -0.74 -1.48 -0.59
C 0.51 -2.12 -0.10
N 0.23 0.71 1.86
C 0.76 1.36 0.91
C -0.25 1.42 3.00
F -0.04 2.79 2.96
H 2.06 0.23 -3.80
H -1.64 -1.63 -0.02
H 0.75 -1.74 0.90
H 0.38 -3.20 -0.02
H 1.35 -1.93 -0.76
H 1.11 0.81 0.05
H 0.89 2.44 0.93
H -1.97 1.07 -2.68
H -1.32 1.25 3.09
H 0.26 1.04 3.89

Changing bonds at start, saddle and product (Å; atoms numbered as listed): C5–N7 1.46, 1.59, 3.42; C8–H18 1.10, 2.18, 4.52; S4–H18 3.95, 1.39, 1.34